Addition, calculated reaction energy (gas phase, no zero-point energy; relative to separate molecules; closed-shell steps only; ±0.8 kcal/mol)

reaction energy in kcal/mol
FC(S)Br.S=C1NC1Br | F[C@H](Br)S[C@@]1(S)N[C@@H]1Br | -22.5
C/C(N)=C(\N)O.C=CC1(Br)CO1 | C[C@H]([C@]1(Br)CO1)[C@](C)(N)C(N)=O | -42.7
C=COC=O.COC(=O)CF | CO/C(=C\F)OC(C)OC=O | 4.8
C=C(Br)C(N)F.S=C1CSC1S | N[C@H](F)[C@H](Br)CSC1=CS[C@H]1S | -19.8
OCC(F)CS.PCC1=CCC1 | OC[C@H](F)CS[C@@H]1CC[C@H]1CP | -25.8
C=C/N=C/OC.CC#C/C=C/O | C=C=N[C@H](OC)[C@@H](O)CC#CC | -5.7
C=C/N=C/OC.CC#C/C=C/O | C=C/N=C(/OC)C(O)C=C=CC | -18.1
CC/C=C/F.PC1C=CN1 | CCC[C@H](F)N1C=C[C@H]1P | -29.3
C=CC(=S)CN.NOC(O)C=O | C/C=C(/CN)SOC(C=O)ON | 1.0
CC/C=C/F.PC1C=CN1 | CC[C@H](CF)[C@H]1C=N[C@@H]1P | -32.9
C=C=CC1CS1.CC/N=N/CF | C=C[C@H]([C@@H]1CS1)N(CF)/N=C\C | -30.4
C/C(F)=C(/O)P.C/C=C(\Cl)CS | CC[C@](Cl)(CS)[C@@](C)(F)C(O)=P | -21.4
C/C(N)=C(\N)O.C=CC1(Br)CO1 | CC(=N)[C@](N)(O)[C@H](C)[C@]1(Br)CO1 | -28.5
OCC(F)CS.PCC1=CCC1 | OCC(F)CSC1(CP)CCC1 | -23.1
C#CC(Br)=C=C.CC(=N)C(C)Cl | C#CC(Br)(C=C)N/C(C)=C(\C)Cl | -26.2